[R]C(N)(O)CCC(C)=O (loss of water): calculated barriers against R (gas phase, electronic energies; closed-shell steps only; lowest routes found; machine-learned potential, ±0.8 kcal/mol)

R = dimethylphosphino: CC(=O)CCC(N)(O)P(C)C → CC(=O)CCC(=N)P(C)C.O

barrier, kcal/mol
CC(=O)CCC(N)(O)P(C)C → CC(=O)CCC(=N)P(C)C.O: 52
C#CCC(N)(O)CCC(C)=O → C#CCC(=N)CCC(C)=O.O: 56
CC(=O)CCC(N)O → CC(=O)CCC=N.O: 49
CC(=O)CCC(N)(O)c1ccc(F)cc1 → CC(=O)CCC(=N)c1ccc(F)cc1.O: 56
C=C(C)C(N)(O)CCC(C)=O → C=C(C)C(=N)CCC(C)=O.O: 45
CC(=O)CCC(N)(O)S → CC(=O)CCC(=N)S.O: 56